Calculated reaction energies (electronic energies, gas phase; products apart; closed-shell steps only; ±0.02 eV)

**C=C(CF)O/C=C/C**
* C#CC.CC(=O)CF, ΔE 0.68 eV
* C#CCF.CCC=O, ΔE 1.07 eV
* C=C[C@H]1O[C@]1(C)CF, ΔE 0.11 eV
* C=C=CF.CCC=O, ΔE 1.09 eV
* C=C1C[C@H](C)[C@H](F)O1, ΔE -1.28 eV
* C/C=C/O.C=C=CF, ΔE 1.47 eV

* * *

**CC#C/C(C)=C(\C)CN**
* C=C(C)C(=C)C#CC.N, ΔE 0.53 eV
* CC=C=C(C)C1(C)CN1, ΔE 0.51 eV
* C=C(C)C(C)=C=C(C)N, ΔE -0.21 eV

* * *

**C/C=C1/[C@H](C)CC[C@H]1N**
* CC[C@@]12N[C@@H]1CC[C@H]2C, ΔE 0.30 eV
* C=CC(N)/C(=C/C)CC, ΔE 0.76 eV

* * *

**N=CC(O)C#CCF**
* C#N.OC=C=CCF, ΔE 0.33 eV
* N[C@H]1C(=C=CF)[C@H]1O, ΔE 0.98 eV
* C=C=C(F)C(O)C=N, ΔE 0.06 eV
* N=CC(=C=CO)CF, ΔE -0.16 eV
* C=C=C=C(O)C=N.F, ΔE 0.22 eV
* N=CC=C=C(O)CF, ΔE -0.20 eV
* C=N.O=CC#CCF, ΔE 0.91 eV